Calculated reactions, lowest barriers found (gas phase, no zero-point energy; machine-learned potential, ±0.4 kcal/mol)

Reactions of CC1(CF)O[SiH2]1

| product | barrier (kcal/mol) | reaction energy (kcal/mol) |
|---|---|---|
| C=C(C)O[SiH2]F | 22.7 | -71.6 |
| C=C(CF)[SiH2]O | 43.0 | -27.8 |
| C/C(=C\F)[SiH2]O | 43.5 | -31.8 |